Computed reactions, easiest found (electronic energies, gas phase; products apart; machine-learned potential, ±0.7 kcal/mol)

reaction, barrier, reaction energy (kcal/mol)
Cc1ccc(NC(=S)NC#N)cc1>>Cc1ccc([NH2+]/C([S-])=N/C#N)cc1  44.5  21.8
Cc1ccc(NC(=S)NC#N)cc1>>CC1=CC/C(=N/C(=S)NC#N)C=C1  76.7  28.4
NC(=S)Nc1ccncc1>>N/C(S)=N\c1ccncc1  35.0  10.8
NC(=S)Nc1ccncc1>>N=C(S)Nc1ccncc1  39.3  12.3
NC(=S)Nc1ccncc1>>[NH3+]/C([S-])=N/c1ccncc1  44.4  26.8
NC(=S)Nc1ccncc1>>N=C([S-])[NH2+]c1ccncc1  50.4  32.4
NC(=S)Nc1ccncc1>>N=C([S-])NC1=CC=[N+]=CC1  52.5  47.5
NC(=S)Nc1ccncc1>>NC(=S)/N=C1\C=CN=CC1  78.2  28.6
NC(=S)Nc1ccncc1>>N=C1C=CN=CC1.N=C=S  91.4  47.1
C#CCNC(=S)NC#CC>>C=C=CSC(=N)NC#CC  42.9  8.1
C#CCNC(=S)NC#CC>>C#CC/N=C(\[S-])[NH+]=C=CC  48.1  26.5
C#CCNC(=S)NC#CC>>C#CC/N=C(\[S-])[NH2+]C#CC  53.6  39.5
C#CCNC(=S)NC#CC>>C=C1CNC(=S)N1C#CC  73.0  -30.8
C#CCNC(=S)NC#CC>>CC#CNC1=NCC=CS1  76.3  -20.7
C#CCNC(=S)NC#CC>>C#CCNC1=N/C(=C/C)S1  76.9  -6.7
C[Si](C)(C)NC(=S)Nc1ccccc1>>C[Si](C)(C)[NH2+]/C([S-])=N/c1ccccc1  47.7  27.9
C[Si](C)(C)NC(=S)Nc1ccccc1>>C[Si](C)(C)N=C=S.Nc1ccccc1  51.0  9.0
C[Si](C)(C)NC(=S)Nc1ccccc1>>C[Si](C)(C)NC(=S)/N=C1\C=CC=CC1  80.4  29.7